Addition, calculated barrier and reaction energy (electronic energies, gas phase; relative to separate molecules; closed-shell steps only)

barrier, reaction energy in kJ/mol
C=NCC(=C)O.OC/C(Br)=N/P>>C=NCC(=O)CN(P)C(Br)CO  191 ± 4  -67 ± 4
C=C/C=C(\O)F.FCCNCS>>C=CC[C@@](O)(F)[C@@H](S)NCCF  355 ± 4  -116 ± 4
C1=CO[SiH2]C1.ON1CC1=S>>S=C1CN1OC1CC[SiH2]O1  144 ± 3  -100 ± 3
C=C1O[C@@H]2N[C@H]12.O=CC1=[PH]=C1>>C[C@]1([C@H]2P=C2C=O)O[C@@H]2N[C@@H]21  98 ± 3  -151 ± 3
N=C(Br)C=S.N=CN1CC1N>>N=CN1CC1(N)N/C(Br)=C\S  194 ± 9  -78 ± 3
CC#COCC.Cn1[nH]n(F)occ1N>>C/C=C(\OCC)C1ON(F)NN(C)C1=N  106 ± 4  -260 ± 4
C/N=C/P.OC(O)CS>>CN(CP)SCC(O)O  300 ± 3  -24 ± 3
C=C(O)N(C)O.C=CC(=C)Br>>C=CC(C)(Br)CC(=O)N(C)O  101 ± 3  -192 ± 3
C=CC(F)(F)F.CC(F)(S)CF>>C[C@@H](S[C@@](C)(F)CF)C(F)(F)F  211 ± 4  -96 ± 4
C=C=CBr.ClCC1CC=N1>>ClCC1=NC(C/C=C/Br)C1  135 ± 3  -173 ± 3
C=NN(C)SN.CC1(N=S)NO1>>C=NN(C)SNSNC1(C)NO1  79 ± 4  -156 ± 4
C=C1OC1ON.CC(=O)N(C)O>>CC(=O)N(C)O[C@@]1(C)O[C@H]1ON  162 ± 4  -117 ± 4
CNNC(C)=S.NSCC1=CC1>>CNN(C(C)=S)[C@@H]1C[C@H]1CSN  242 ± 4  -173 ± 4
N/C(Br)=C(/O)Cl.N/C(Br)=C\Cl>>N[C@](Br)(C(=O)Cl)[C@](N)(Br)CCl  66 ± 3  -170 ± 3
CCCN(O)S.N=C/C(N)=C\Cl>>CCCN(O)SC(Cl)/C(N)=C/N  147 ± 9  -73 ± 4